Calculated reaction path (gas phase, no zero-point energy; ±0.6 kcal/mol)

C/C=C(\C)C1CCPN1 → C/C=C(\C)C(N)CC=P

Reactant (Å):
C 0.56 2.83 0.61
C 0.03 1.54 0.05
C -0.21 0.42 0.73
C -0.01 0.30 2.22
C -0.72 -0.85 0.08
C -0.92 -0.82 -1.43
C 0.44 -1.10 -2.08
P 1.12 -2.47 -1.05
N 0.22 -1.97 0.32
H -0.20 3.61 0.57
H 0.91 2.74 1.63
H 1.40 3.18 0.01
H -0.16 1.55 -1.02
H -0.09 1.26 2.72
H -0.76 -0.36 2.65
H 0.97 -0.11 2.47
H -1.68 -1.10 0.56
H -1.60 -1.62 -1.71
H -1.37 0.12 -1.76
H 0.36 -1.38 -3.13
H 1.10 -0.23 -2.01
H 0.22 -3.44 -1.58
H 0.79 -1.85 1.15

Transition state (Å), 67.8 kcal/mol above it:
C 0.16 2.93 0.80
C 0.05 1.58 0.15
C -0.25 0.42 0.73
C -0.52 0.22 2.20
C -0.26 -0.87 -0.07
C -0.71 -0.80 -1.57
C 0.49 -1.29 -2.36
P 1.16 -2.69 -1.50
N 1.13 -1.41 -0.17
H -0.56 3.62 0.37
H -0.01 2.90 1.88
H 1.15 3.35 0.63
H 0.24 1.58 -0.92
H -0.43 1.14 2.77
H -1.52 -0.18 2.35
H 0.18 -0.51 2.62
H -0.87 -1.60 0.46
H -1.60 -1.43 -1.68
H -1.00 0.21 -1.85
H 0.47 -1.26 -3.44
H 1.43 -0.78 -1.16
H 0.04 -3.38 -0.93
H 1.63 -1.49 0.70

Product (Å), at 26.1 kcal/mol:
C -1.11 2.80 0.79
C -0.52 1.60 0.12
C -0.33 0.38 0.64
C -0.69 -0.00 2.05
C 0.33 -0.75 -0.14
C 0.29 -0.56 -1.65
C 0.60 -1.77 -2.49
P 0.92 -3.37 -2.13
N 1.72 -0.98 0.27
H -1.94 3.19 0.20
H -1.47 2.60 1.79
H -0.37 3.60 0.85
H -0.22 1.76 -0.91
H -1.03 0.84 2.64
H -1.49 -0.75 2.04
H 0.16 -0.45 2.56
H -0.22 -1.66 0.09
H -0.69 -0.20 -1.95
H 1.00 0.22 -1.94
H 0.60 -1.56 -3.56
H 2.22 -0.10 0.22
H 0.86 -3.31 -0.72
H 1.77 -1.28 1.23

Changing bonds at start, saddle and product (Å; atoms numbered as listed): C7–H21 1.09, 1.61, 3.57; P8–N9 1.71, 1.84, 3.49; N9–H21 3.04, 1.21, 1.01


N#CCCC(=O)NCCO → N#CCC/C(O)=N\CCO ([1,3] hydrogen shift)

Reactant (Å):
C 0.75 -0.62 0.93
C 0.81 -0.79 -0.58
O 1.14 -1.85 -1.08
N 0.54 0.30 -1.34
C -0.09 1.53 -0.90
C 0.63 -1.99 1.60
C 0.86 -1.90 3.04
N 1.10 -1.80 4.17
C -1.60 1.49 -1.05
O -1.98 1.32 -2.40
H 1.68 -0.14 1.25
H -0.06 0.02 1.25
H 0.53 0.12 -2.33
H 0.20 1.75 0.12
H 0.30 2.35 -1.51
H -0.36 -2.41 1.42
H 1.35 -2.68 1.16
H -2.04 2.40 -0.62
H -2.00 0.63 -0.51
H -1.89 2.16 -2.85

Transition state (Å), 45.6 kcal/mol above it:
C 0.69 -0.77 0.76
C 1.03 -0.34 -0.63
O 1.62 -1.14 -1.45
N 0.86 0.80 -1.25
C 0.18 2.02 -0.89
C 0.03 -2.16 0.73
C -0.17 -2.66 2.09
N -0.31 -3.03 3.18
C -1.13 1.84 -0.13
O -1.90 0.74 -0.57
H 1.62 -0.82 1.31
H 0.04 -0.06 1.25
H 1.47 -0.02 -2.11
H 0.83 2.68 -0.32
H -0.03 2.53 -1.83
H -0.93 -2.11 0.23
H 0.67 -2.85 0.18
H -1.69 2.77 -0.20
H -0.95 1.66 0.93
H -2.05 0.83 -1.52

Product (Å), at 12.9 kcal/mol:
C 1.08 -0.47 0.72
C 1.19 -0.17 -0.75
O 1.92 -1.12 -1.38
N 0.68 0.77 -1.43
C -0.14 1.79 -0.79
C 0.12 -1.65 0.92
C -0.09 -1.93 2.34
N -0.24 -2.11 3.47
C -1.48 1.29 -0.26
O -2.10 0.33 -1.10
H 2.07 -0.74 1.10
H 0.73 0.40 1.26
H 1.91 -0.88 -2.31
H 0.39 2.28 0.03
H -0.32 2.55 -1.55
H -0.85 -1.44 0.46
H 0.52 -2.55 0.45
H -2.13 2.15 -0.10
H -1.37 0.79 0.70
H -2.01 0.62 -2.01

Changing bonds at start, saddle and product (Å; atoms numbered as listed): N4–H13 1.01, 1.33, 2.24; O3–H13 2.41, 1.31, 0.97


CC1C(=S)CSC1(C)C → CC1=C(S)CSC1(C)C

Reactant (Å):
C -1.78 -0.81 -0.33
C -0.81 0.34 -0.17
C -0.36 0.96 -1.47
S -1.06 0.77 -2.91
C 0.89 1.80 -1.28
S 1.46 1.56 0.43
C 0.47 0.03 0.63
C 1.22 -1.17 0.07
C 0.19 -0.16 2.11
H -2.06 -1.22 0.65
H -2.68 -0.48 -0.83
H -1.35 -1.61 -0.93
H -1.31 1.16 0.37
H 1.64 1.51 -2.00
H 0.65 2.86 -1.44
H 0.63 -2.08 0.19
H 2.16 -1.29 0.59
H 1.43 -1.04 -0.99
H 1.12 -0.25 2.67
H -0.39 -1.07 2.28
H -0.37 0.69 2.52

Transition state (Å), 50.7 kcal/mol above it:
C -1.37 -1.23 -0.74
C -0.39 -0.13 -0.56
C -0.41 1.04 -1.36
S -1.45 1.37 -2.73
C 0.74 1.98 -1.06
S 1.86 1.10 0.07
C 0.59 -0.12 0.58
C 1.25 -1.48 0.77
C -0.09 0.32 1.88
H -1.67 -1.68 0.20
H -2.23 -0.86 -1.30
H -0.91 -2.00 -1.36
H -1.36 1.26 -0.71
H 1.27 2.20 -1.98
H 0.38 2.91 -0.63
H 0.52 -2.21 1.13
H 2.05 -1.40 1.51
H 1.68 -1.84 -0.17
H 0.63 0.32 2.69
H -0.90 -0.36 2.14
H -0.49 1.33 1.78

Product (Å), at 0.1 kcal/mol:
C -1.57 -1.12 -0.35
C -0.53 -0.05 -0.33
C -0.53 1.02 -1.14
S -1.73 1.29 -2.40
C 0.61 1.98 -1.03
S 1.68 1.32 0.28
C 0.64 -0.16 0.62
C 1.45 -1.43 0.36
C 0.19 -0.13 2.08
H -1.82 -1.44 0.67
H -2.48 -0.78 -0.83
H -1.21 -2.00 -0.88
H -1.63 2.62 -2.40
H 1.16 2.05 -1.96
H 0.26 2.98 -0.76
H 0.86 -2.32 0.59
H 2.34 -1.44 0.99
H 1.77 -1.47 -0.68
H 1.05 -0.10 2.74
H -0.39 -1.02 2.33
H -0.42 0.75 2.27

Bond lengths, start to saddle to product (Å; atoms in order): C2–H13 1.10, 1.70, 3.55; S4–H13 3.32, 2.02, 1.34